[R]CN=C=S with pyrrole (addition): calculated barriers against R (electronic energies, gas phase; relative to separate molecules; lowest routes found; from a machine-learned potential, ±0.8 kcal/mol)

R = methylthio: CSCN=C=S.c1cc[nH]c1 → CS/C=N\C(=S)C1CC=CN1

| R | barrier (kcal/mol) | reaction energy (kcal/mol) |
|---|---|---|
| isopropenyl | 41.2 | +10.0 |
| hydroxy | 38.7 | -2.0 |
| bromo | 40.6 | +10.0 |
| acetamido | 38.6 | +3.1 |
| carbamoyl | 41.6 | +14.2 |
| methylthio | 40.5 | +8.6 |
| mercapto | 41.3 | +7.7 |